Calculated reactions, lowest barriers found (gas phase, no zero-point energy; reactants and products apart; ±1.8 kJ/mol)

Cl.[SiH3]/C=C/CCl
→ ClC/C=C/[SiH2]Cl.[H][H]: barrier 145 kJ/mol, energy change -82 kJ/mol
→ [SiH3]CC(Cl)CCl: barrier 159 kJ/mol, energy change -81 kJ/mol  (addition)
→ [SiH3]C(Cl)CCCl: barrier 173 kJ/mol, energy change -69 kJ/mol  (addition)

Cl.ClC/C=C/Br
→ ClCCC(Cl)Br: barrier 179 kJ/mol, energy change -79 kJ/mol  (addition)
→ ClCC(Cl)CBr: barrier 179 kJ/mol, energy change -88 kJ/mol  (addition)

C[Si](C)(C)/C=C/CCl.Cl
→ C[Si](C)(C)CC(Cl)CCl: barrier 151 kJ/mol, energy change -81 kJ/mol  (addition)
→ C[Si](C)(C)C(Cl)CCCl: barrier 153 kJ/mol, energy change -79 kJ/mol  (addition)
→ C.C[Si](C)(Cl)/C=C/CCl: barrier 159 kJ/mol, energy change -119 kJ/mol
→ C[Si](C)(C)/C=C(\Cl)CCl.[H][H]: barrier 374 kJ/mol, energy change 68 kJ/mol